Easiest reactions found, calculated (gas phase, no zero-point energy; products apart; from a machine-learned potential)

C=N[C@](CC)(CN)[C@@H](C)N

| product | reaction energy (kcal/mol) | barrier (kcal/mol) |
|---|---|---|
| C=N.CC/C(=N\C)C(C)N | 17.6 ± 0.7 | 49.1 ± 0.7 |
| C=CN.CC/C(CN)=N\C | 16.5 ± 0.7 | 62.1 ± 0.7 |
| C=N/C(CC)=C(/C)N.CN | 12.6 ± 0.7 | 71.7 ± 2.1 |
| C.C=NC(C=N)(CC)CN | 14.4 ± 0.7 | 88.9 ± 2.1 |
| C=NC(CC)(CN)CCN | 2.8 ± 0.7 | 110.0 ± 0.7 |